Computed reactions, easiest found (gas phase, no zero-point energy; reactants and products apart; closed-shell steps only)

Start: CC(S)(C#CO[SiH3])NC(=O)O

| product | barrier (kcal/mol) | reaction energy (kcal/mol) | kind |
|---|---|---|---|
| CC(=S)C#CO[SiH3].N=C(O)O | 36.1 ± 0.8 | 28.6 ± 0.8 |  |
| CC(S)=C=C(O[SiH3])OC(=N)O | 41.2 ± 0.8 | 12.1 ± 0.8 | [3,3] sigmatropic shift |
| CC1(C#CO[SiH3])NC(O)(O)S1 | 47.5 ± 0.8 | 27.0 ± 0.8 |  |
| C/C(C#CO[SiH3])=N/C(=O)O.S | 47.8 ± 0.8 | 18.1 ± 0.8 | loss of hydrogen sulfide |
| CC(S)(C#CO[SiH3])N=C=O.O | 58.7 ± 0.8 | 23.8 ± 0.8 | loss of water |
| CC1(S)C=C(O[SiH3])OC(O)=N1 | 74.6 ± 0.8 | -21.2 ± 0.8 |  |


Start: CCC1(C)OCCCC1=S

| product | barrier (kcal/mol) | reaction energy (kcal/mol) | kind |
|---|---|---|---|
| CC/C(C)=C(\S)CCC=O | 54.4 ± 0.7 | 4.3 ± 0.7 |  |
| CC/C(C)=C(/S)CCC=O | 59.1 ± 0.7 | 3.9 ± 0.7 |  |
| C/C=C(\C)OCCCC=S | 59.3 ± 0.7 | 20.4 ± 0.7 |  |
| C=CCOC(C)(C=S)CC | 64.6 ± 2.1 | 25.6 ± 0.7 |  |
| C=C(CC)C(=S)CCCO | 65.6 ± 0.7 | 12.1 ± 0.7 |  |


Start: CC(=O)C#CC(C)[SiH2]F

| product | barrier (kcal/mol) | reaction energy (kcal/mol) | kind |
|---|---|---|---|
| CC=C=C=C(C)O[SiH2]F | 42.1 ± 0.6 | -8.7 ± 0.6 | [1,5] shift of a group |
| CC1=C=C[C@@H](C)[Si@H](F)O1 | 55.8 ± 0.7 | -20.2 ± 0.6 |  |
| CC1=C=C[C@@H](C)[Si@@H](F)O1 | 57.1 ± 0.7 | -20.1 ± 0.6 |  |
| C=C(O)C#CC(C)[SiH2]F | 69.0 ± 0.6 | 10.2 ± 0.6 | [1,3] hydrogen shift |


Start: C=C[C@@](C)(CS)[C@H](C)O

| product | barrier (kcal/mol) | reaction energy (kcal/mol) | kind |
|---|---|---|---|
| C/C=C(\C)C(C)O.C=S | 42.3 ± 0.6 | 24.8 ± 0.6 |  |
| C/C=C(/C)CS.CC=O | 48.9 ± 0.6 | 11.3 ± 0.6 | loss of acetaldehyde |
| C/C=C(\C)CS.CC=O | 49.5 ± 0.6 | 11.1 ± 0.6 | loss of acetaldehyde |
| C[C@H](O)[C@]1(C)CS[C@H]1C | 55.6 ± 2.1 | -5.8 ± 0.6 |  |
| C=CC(C)(C=C)CS.O | 73.7 ± 0.6 | 16.2 ± 0.6 | loss of water |
| C[C@@H]1OCC[C@@]1(C)CS | 77.5 ± 0.6 | -10.1 ± 0.6 |  |
| C=C[C@H](C)[C@H](C)O.C=S | 78.8 ± 0.6 | 28.5 ± 0.6 |  |
| C=CC(C)CS.CC=O | 92.7 ± 0.6 | 14.0 ± 0.6 | loss of acetaldehyde |


Start: C[C@@H]1[C@@H](C)[Si]12CCOCC2

| product | barrier (kcal/mol) | reaction energy (kcal/mol) | kind |
|---|---|---|---|
| C/C=C(\C)[SiH]1CCOCC1 | 65.6 ± 0.7 | -11.4 ± 0.7 |  |
| CCC(C)=[Si]1CCOCC1 | 69.7 ± 0.7 | 10.3 ± 0.7 |  |
| C=C[Si]1(CCO)[C@H](C)[C@H]1C | 71.4 ± 0.7 | 11.2 ± 0.7 |  |
| CCC(C)[Si]1=CCOCC1 | 71.9 ± 2.1 | 12.0 ± 0.7 |  |


Start: BrCC1C=CC1.CC(=N)SN=O

| product | barrier (kcal/mol) | reaction energy (kcal/mol) | kind |
|---|---|---|---|
| CC(=N)SNO[C@@H]1C=C[C@H]1CBr | 37.6 ± 0.9 | -12.2 ± 0.8 | addition |
| C[C@@](N)(SN=O)[C@H]1C=C[C@@H]1CBr | 37.9 ± 0.8 | -19.9 ± 0.8 | addition |
| C[C@@](N)(SN=O)[C@@H]1C=C(CBr)C1 | 38.2 ± 0.8 | -22.0 ± 0.9 | addition |
| CC(=S)N[C@@H]1C[C@@H](CBr)[C@@H]1N=O | 38.3 ± 0.9 | -33.5 ± 0.8 |  |


Start: F[C@@H]1COC[C@@H](F)O1

| product | barrier (kcal/mol) | reaction energy (kcal/mol) | kind |
|---|---|---|---|
| F.FC1COC=CO1 | 59.9 ± 0.6 | 14.0 ± 0.6 | loss of hydrogen fluoride |
| FC[C@@H]1OC[C@@H](F)O1 | 81.2 ± 0.6 | 0.2 ± 0.6 |  |
| O=CCOCC(F)F | 84.6 ± 0.6 | 8.6 ± 0.6 |  |
| OC(F)CO/C=C/F | 86.4 ± 0.6 | 18.0 ± 0.6 |  |
| C[C@@H](F)O[C@H](F)C=O | 93.3 ± 2.1 | -1.0 ± 0.6 |  |
| C=C(F)OC(F)CO | 93.6 ± 0.6 | 12.8 ± 0.6 |  |
| FC[C@H]1OC[C@@H](F)O1 | 99.2 ± 0.6 | 0.6 ± 0.6 |  |
| C[C@@]1(F)OC[C@@H](F)O1 | 102.1 ± 0.6 | -18.9 ± 0.6 |  |


Start: C#CC1=N[C@@H]2N[C@H]1[C@H]2OC

| product | barrier (kcal/mol) | reaction energy (kcal/mol) | kind |
|---|---|---|---|
| C#C[C@]12N=CN[C@H]1[C@@H]2OC | 25.8 ± 0.7 | -18.9 ± 0.7 | [1,3] shift of a group |